N[SiH2]Cl with 16 partners: lowest calculated barriers found (gas phase, electronic energies; reactants and products apart; closed-shell steps only)

| partner | products | barrier (kJ/mol) | reaction energy (kJ/mol) |
|---|---|---|---|
| ethanol | CCO[SiH2]N.Cl | 42 ± 2 | 0 ± 2 |
| dimethylborane | CB(C)Cl.N[SiH3] | 58 ± 2 | 10 ± 2 |
| phosphaethene | NPC[SiH2]Cl | 71 ± 1 | -72 ± 1 |
| ozone | N[SiH](Cl)OOO | 72 ± 3 | -338 ± 2 |
| hydroxylamine | Cl.NO[SiH2]N | 87 ± 2 | 7 ± 2 |
| boron trifluoride | FBF.N[SiH](F)Cl | 92 ± 2 | -18 ± 2 |
| diazomethane | N#N.N[SiH2]CCl | 106 ± 2 | -155 ± 2 |
| 1,3-butadiene | C/C=C\C[SiH](N)Cl | 124 ± 2 | -139 ± 2 |
| hydrogen chloride | N[SiH](Cl)Cl.[H][H] | 139 ± 1 | -84 ± 1 |
| hydrazine | NN[SiH](N)Cl.[H][H] | 142 ± 2 | -52 ± 1 |
| furan | N[Si@@H](Cl)[C@@H]1C=CCO1 | 145 ± 2 | -32 ± 2 |
| methyl vinyl ether | COC(Cl)C[SiH2]N | 148 ± 2 | 27 ± 2 |
| dimethylamine | CN(C)[SiH](N)Cl.[H][H] | 149 ± 2 | -59 ± 2 |
| pyridine | N[Si@@H](Cl)[C@@H]1C=CCN=C1 | 173 ± 3 | -3 ± 3 |
| aniline | N[SiH](Cl)Nc1ccccc1.[H][H] | 174 ± 3 | -56 ± 3 |
| trimethylphosphine | C.CP(C)N[SiH2]Cl | 353 ± 2 | -33 ± 2 |